Computed reactions, easiest found (gas phase, no zero-point energy; closed-shell steps only; from a machine-learned potential)

C/C=C([SiH3])/N=C/C
  C[C@@H]1N=C([SiH3])[C@H]1C   Ea = 38.4 ± 0.5 kcal/mol   ΔE +6.0 ± 0.5 kcal/mol
  CC/N=C1\[SiH2]C1C   Ea = 54.9 ± 2.1 kcal/mol   ΔE +20.9 ± 0.5 kcal/mol
  C/C=C1\[SiH2]N1CC   Ea = 57.4 ± 0.5 kcal/mol   ΔE +9.8 ± 0.5 kcal/mol
  C=C/N=C(/[SiH3])CC   Ea = 66.9 ± 0.5 kcal/mol   ΔE +5.5 ± 0.5 kcal/mol
  C=CN/C([SiH3])=C/C   Ea = 68.2 ± 0.5 kcal/mol   ΔE +4.8 ± 0.5 kcal/mol
  C=C/C([SiH3])=N\CC   Ea = 70.8 ± 0.5 kcal/mol   ΔE +6.6 ± 0.5 kcal/mol


NC1C=CCOO1
  NC(O)/C=C\C=O   Ea = 44.9 ± 2.1 kcal/mol   ΔE -53.6 ± 0.5 kcal/mol
  NC1(O)C=CCO1   Ea = 49.8 ± 0.5 kcal/mol   ΔE -61.6 ± 0.5 kcal/mol
  N=C/C=C\COO   Ea = 50.4 ± 2.1 kcal/mol   ΔE +16.7 ± 0.5 kcal/mol
  N[C@@H]1O[C@H]1/C=C\O   Ea = 60.2 ± 0.5 kcal/mol   ΔE -39.1 ± 0.5 kcal/mol


Clc1ccc(C2C=CCOO2)cc1
  O=C/C=C\C(O)c1ccc(Cl)cc1   Ea = 43.6 ± 2.2 kcal/mol   ΔE -54.3 ± 0.9 kcal/mol